Calculated reaction energies (electronic energies, gas phase; ±1.2 kJ/mol)

C#C[C@H]1[C@@H:1]2C=C[C@H:2]12>>C#CC1[CH:1]=CC=[CH:2]1
broken C1-C2
ΔE = -183 kJ/mol

C#C[C@H:2]1[C@@H:1]2C=[CH:4][C@@H:3]21>>C#C[C:2]1=[CH:3][CH2:4]C=[CH:1]1
broken C1-C3, C2-H5; formed C4-H5
ΔE = -208 kJ/mol